Computed reactant, transition state and product (electronic energies, gas phase; from a machine-learned potential, ±0.6 kcal/mol)

N=CCc1ccco1 → C#N.C=C1CC=CO1 (loss of hydrogen cyanide)

Start (Å)
C -1.58 -1.46 -0.77
C -0.54 -0.54 -1.36
N -1.76 -1.73 0.46
C 0.24 0.21 -0.35
C 1.44 0.01 0.26
C 1.59 1.06 1.21
C 0.48 1.82 1.12
O -0.36 1.32 0.17
H -2.23 -1.94 -1.49
H 0.14 -1.14 -1.97
H -1.03 0.16 -2.04
H -1.09 -1.22 1.03
H 2.12 -0.79 0.04
H 2.42 1.23 1.88
H 0.14 2.71 1.62

Saddle point (Å), 50.7 kcal/mol above the start
C -1.48 -1.58 -0.40
C -0.52 -0.36 -1.57
N -1.01 -1.93 0.65
C 0.19 0.37 -0.63
C 1.03 -0.21 0.38
C 1.20 0.89 1.36
C 0.38 1.88 0.97
O -0.27 1.58 -0.21
H -2.36 -1.81 -0.98
H 0.03 -1.13 -2.09
H -1.26 0.16 -2.16
H 0.22 -1.05 0.77
H 1.88 -0.82 0.09
H 1.81 0.88 2.24
H 0.15 2.84 1.39

Product (Å), 21.2 kcal/mol from the start
C -2.09 -1.01 1.03
C -0.17 -0.43 -2.10
N -1.95 -1.92 1.73
C 0.19 0.08 -0.93
C 1.23 -0.38 0.07
C 1.13 0.69 1.12
C 0.18 1.55 0.75
O -0.43 1.23 -0.44
H -2.19 -0.17 0.38
H 0.31 -1.33 -2.46
H -0.93 0.03 -2.70
H 0.97 -1.37 0.47
H 2.21 -0.45 -0.38
H 1.72 0.75 2.01
H -0.19 2.44 1.23

Bond lengths, start to saddle to product (Å; atoms in order): C1-C2 1.51, 1.95, 3.72; N3-H12 1.02, 1.51, 3.24; C5-H12 2.91, 1.24, 1.09